Computed barriers and reaction energies (electronic energies, gas phase; reactants and products apart; closed-shell steps only; from a machine-learned potential)

C=C=C=C1[S:5][S:6]1.OC([C-]1[CH:2]2[O:3][S+:4]12)=[CH2:1]>>C=C=C=C([S+:5]1[CH2:1]C(O)=C([CH:2]=[O:3])[S:4]1)[S-:6]
broken C2-S4, O3-S4, S5-S6; formed C1-S5, S4-S5
reaction energy -42.1 ± 1.0 kcal/mol; activation energy -1.6 ± 1.1 kcal/mol

C(=C1SS1)=[C:4]=[CH2:3].O1C2[C-](C(=[CH2:1])[OH:2])[S+]12>>C(=C1SS1)=[C:4]([CH2:1]/C(=C1/C2O[S+]12)[O-:2])[CH3:3]
broken O2-H5; formed C1-C4, H5-C3
reaction energy -47.4 ± 1.0 kcal/mol; activation energy 24.4 ± 1.1 kcal/mol

C=N/C([SH:1])=[N:2]\C(C)=C\C>>C=NC(=[S:1])[NH:2]/C(C)=C/C
broken S1-H3; formed N2-H3
reaction energy -12.6 ± 0.6 kcal/mol; activation energy 26.1 ± 0.6 kcal/mol

C[C@@]1(N)[C@H:2](N=[CH2:1])[O:3][NH:4]1>>CC1(N)[CH:2]=N[CH2:1][NH+:4]1[O-:3]
broken C2-O3; formed C1-N4
reaction energy -6.4 ± 0.6 kcal/mol; activation energy 53.4 ± 2.1 kcal/mol

CCC[Si]1(CCC)[CH2:1][CH:2]1[NH2:3]>>CCC[Si](CCC)([CH3:1])[CH:2]=[NH:3]
broken C1-C2, N3-H4; formed C1-H4
reaction energy -21.4 ± 0.7 kcal/mol; activation energy 39.7 ± 2.1 kcal/mol

CCC[Si:1]1(CCC)[CH2:2][CH:3]1N>>CCC[SiH:1](CCC)[C:3](N)=[CH2:2]
broken Si1-C2, C3-H4; formed Si1-H4
reaction energy -14.2 ± 0.7 kcal/mol; activation energy 65.1 ± 2.1 kcal/mol

CCCN=[C:4]=[CH2:3].C[c:1]1o[cH:2]cc1F>>CCC/N=[C:4]1/[C@:1]2(C)O[C@@H:2](C=C2F)[CH2:3]1
formed C1-C4, C2-C3
reaction energy -23.6 ± 0.9 kcal/mol; activation energy 27.0 ± 0.9 kcal/mol

C=[C:3]=[N:4]CCC.C[c:1]1o[cH:2]cc1F>>C=[C:3]1[C@@H:2]2C=C(F)[C@@:1](C)(O2)[N:4]1CCC
formed C1-N4, C2-C3
reaction energy -14.0 ± 0.9 kcal/mol; activation energy 27.3 ± 0.9 kcal/mol

C=C=NCC[CH3:3].C[c:1]1o[cH:2]cc1F>>C=C=NCC[CH2:3][C@@H:2]1C=C(F)[C@@H:1](C)O1
broken C3-H4; formed C1-H4, C2-C3
reaction energy -6.5 ± 0.9 kcal/mol; activation energy 67.7 ± 0.9 kcal/mol

C=C1C[P:1]([CH3:2])[CH:3]=C=[C:4]1Br>>C=C(C[P:1]=[CH2:2])[CH:4](Br)C#[CH:3]
broken P1-C3, C2-H5; formed C4-H5
reaction energy 13.3 ± 0.6 kcal/mol; activation energy 41.2 ± 0.6 kcal/mol

BrC1=C=C[P:3]([CH3:4])[CH2:2]C1=[CH2:1]>>BrC(=C=C[P:3]=[CH2:4])C([CH3:1])=[CH2:2]
broken C2-P3, C4-H5; formed C1-H5
reaction energy 2.2 ± 0.6 kcal/mol; activation energy 49.8 ± 0.7 kcal/mol

C=[C:1]1C(Br)=C=[CH:4][P:3](C)[CH2:2]1>>C=[C:1]=C(Br)C#[CH:4].C[P:3]=[CH2:2]
broken C1-C2, P3-C4
reaction energy 49.8 ± 0.6 kcal/mol; activation energy 57.5 ± 0.6 kcal/mol

C=[C:1]1[CH2:2][P:3](C)C=C=[C:4]1Br>>C/[P:3]=C\C#[C:4]Br.C=[C:1]=[CH2:2]
broken C1-C4, C2-P3
reaction energy 47.6 ± 0.7 kcal/mol; activation energy 67.6 ± 0.7 kcal/mol

CP1CC(=[CH2:1])C(Br)=C=[CH:2]1>>CP1CC([CH3:1])=C(Br)C#[C:2]1
broken C2-H3; formed C1-H3
reaction energy 10.6 ± 0.7 kcal/mol; activation energy 85.2 ± 0.6 kcal/mol